Retro-[2+2] cycloaddition: 6 computed examples (gas phase, no zero-point energy; products apart; closed-shell steps only; from a machine-learned potential)

barrier, reaction energy in kcal/mol
C1=CC2(C1)OCS2>>C=S.O=C1C=CC1  30.8 ± 0.5  4.0 ± 0.5
CC/C=C1/CON1C>>C=O.CCC=C=NC  32.6 ± 2.1  -17.1 ± 0.6
CC1(O)SCS1>>C=S.CC(O)=S  40.3 ± 0.5  18.4 ± 0.4
C1=CC2(C1)OCS2>>C=O.S=C1C=CC1  41.3 ± 0.5  7.0 ± 0.5
CB(N)N1CC(F)(Cl)O1>>C=NB(C)N.O=C(F)Cl  44.2 ± 2.1  -29.6 ± 0.6
C[C@@H]1O[C@H](SN=S)[C@H]1N>>C/C=C/N.O=CSN=S  59.0 ± 2.1  10.4 ± 2.1